Isomers, calculated energies in kJ/mol (gas phase, electronic energies; best shapes found; from a machine-learned potential)

isomer,energy
C#CC1=C(O)C(=S)OCC1,0
C=C=C(C=C)C(=O)C(=O)S,22 ± 3
C=C=C1CCOC(=S)C1=O,22 ± 3
C=C=C(CC=O)C(=O)C=S,60 ± 3
C=C1OC2=C1CCOC2=S,80 ± 3

---

isomer,energy
CC1[SiH2]CCC1=O,0
CC1=C(O)CC[SiH2]1,17 ± 2
CC[SiH2]C(C)=C=O,49 ± 2
C/C=C(/O)C(C)=[SiH2],212 ± 2

---

isomer,energy
C=C(C(C)=O)C(C)OC,0
C=C(C)C(=O)C(C)OC,9 ± 2
C=C(O)/C(C)=C(/C)OC,37 ± 2
C=C(O)C(=C)C(C)OC,50 ± 2
CO[C@@H](C)[C@@]1(C)CC1=O,105 ± 2
C#C[C@@](C)(O)[C@H](C)OC,126 ± 2
C=C1O[C@@]1(C)[C@H](C)OC,126 ± 2

---

isomer,energy
COC(C)(C)C,0
CCC(C)OC,8 ± 1
[CH2-][OH+]C(C)(C)C,338 ± 1

---

isomer,energy
C/N=C(/C)N/C=P/C,0
C/N=C(C)\N=C\PC,2 ± 2
C=N/C(C)=N\CPC,17 ± 2
C=C(/N=C/PC)NC,20 ± 2
CPC1N=C(C)N1C,31 ± 2

---

isomer,energy
C=CCS/N=C(\C)C(C)O,0
C=CC[C@@]1(C)NSO[C@H]1C,36 ± 9
C[C@@H]1O[C@@H](C)C[C@@]1(C)N=S,40 ± 9
C=CC[C@@](C)(N=S)[C@H](C)O,92 ± 9

---

isomer,energy
CN=C=CC(OC)C(Br)=C=O,0
C/N=C(\C=C\OC)OC#CBr,95 ± 3
C=N/C(=C\COC)OC#CBr,149 ± 3

---

isomer,energy
NSC1CCOC1,0
NCOCCC=S,34 ± 2
NCOC/C=C\S,35 ± 2

---

isomer,energy
CC1CC(=O)C(=O)C2[NH2+][BH-]12,0
CC1[BH-]2[NH2+]C2C(=O)C1C=O,2 ± 3
CC1=[BH-][NH2+]C=C(O)C(=O)C1,89 ± 3
CC(CC=O)[BH-]1NC1C#[O+],116 ± 3

---

isomer,energy
C/N=C/C=C1/PC1(N)C(C)C,0
C/N=C/C#CC(N)(P)C(C)C,60 ± 3
C=NC=C=CC(N)(P)C(C)C,69 ± 3
CNC=C=C1PC1(N)C(C)C,85 ± 3
CN=C=C=[C-]C([NH3+])(P)C(C)C,325 ± 3